Computed activation energies (gas phase, electronic energies; relative to separate molecules; closed-shell steps only; from a machine-learned potential)

Start: C[SiH](C)CO
1. C[Si](C)(C)O; activation energy 2.73 ± 0.02 eV
2. C.C[SiH]1CO1; activation energy 2.89 ± 0.02 eV  (loss of methane)
3. CC[SiH](C)O; activation energy 2.95 ± 0.02 eV
4. C=[Si](C)C.O; activation energy 3.24 ± 0.02 eV  (loss of water)
5. C[Si](C)=CO.[H][H]; activation energy 3.78 ± 0.02 eV  (loss of hydrogen)
6. C=[Si](C)CO.[H][H]; activation energy 3.88 ± 0.02 eV  (loss of hydrogen)
7. C[SiH](C)C=O.[H][H]; activation energy 4.06 ± 0.02 eV  (loss of hydrogen)
Start: C/N=N/C(F)(Cl)OC#N
1. CN(N=C=O)/N=C(/F)Cl; activation energy 1.35 ± 0.03 eV  ([3,3] sigmatropic shift)
2. C/N=N\C#N.O=C(F)Cl; activation energy 1.62 ± 0.03 eV
3. C/N=N/C(=O)F.N#CCl; activation energy 2.67 ± 0.03 eV
4. C=N/N=C(/F)OC#N.Cl; activation energy 2.77 ± 0.03 eV  (loss of hydrogen chloride)
5. C/N=N/C(=O)Cl.N#CF; activation energy 3.11 ± 0.03 eV
Start: C=NN(CF)C(O)NN
1. C=[NH+][N-]CF.NNC=O; activation energy 1.13 ± 0.03 eV
2. C=NN(C=O)CF.NN; activation energy 1.93 ± 0.03 eV
3. C=NN(/C=N\N)CF.O; activation energy 2.23 ± 0.03 eV  (loss of water)
4. C/N=N\CF.N/N=C/O; activation energy 2.55 ± 0.03 eV
Start: CC/C=N/NC.ClC1CC=CC1
1. CC[C@@H](NNC)[C@@H]1C=C[C@@H](Cl)C1; activation energy 1.59 ± 0.04 eV  (addition)
2. CC[C@@H](/N=N\C)[C@H]1CC[C@@H](Cl)C1; activation energy 1.74 ± 0.04 eV  (addition)